Calculated barriers for different R in [R]c1ccc(C(F)(F)F)[nH]1 ([1,5] hydrogen shift) (gas phase, electronic energies; lowest routes found; machine-learned potential, ±0.03 eV)

R = methyl: Cc1ccc(C(F)(F)F)[nH]1 → CC1=NC(C(F)(F)F)C=C1

barrier, reaction energy (eV)
hydroxy: 2.00, +0.08
bromo: 2.17, +0.50
methyl: 2.19, +0.54
H: 2.22, +0.67
propargyl: 2.26, +0.58